Easiest reactions found, calculated (electronic energies, gas phase; relative to separate molecules; products apart, ions in contact; closed-shell steps only)

**CC1=C=C(BO)OCC1**
1. C=C(C)C#CBO.C=O; barrier 35.0 ± 0.6 kcal/mol, energy change 2.2 ± 0.6 kcal/mol
2. C=C.CC#CC(=O)BO; barrier 43.5 ± 0.7 kcal/mol, energy change 9.7 ± 0.7 kcal/mol
3. C=C(C#CBO)CCO; barrier 58.6 ± 0.6 kcal/mol, energy change -15.3 ± 0.6 kcal/mol


**C[C@@H]1NO[C@@H]2NC(=O)N=C1O2**
1. CC(NOC=N)C(=O)N=C=O; barrier 20.4 ± 0.8 kcal/mol, energy change -15.9 ± 0.8 kcal/mol
2. C[C@@H]1NO[C@@H]2N=C(O)N=C1O2; barrier 50.3 ± 0.8 kcal/mol, energy change 12.2 ± 0.8 kcal/mol
3. CC(NO)c1nc(=O)nco1; barrier 59.0 ± 0.8 kcal/mol, energy change -12.4 ± 0.8 kcal/mol
4. C=CC1=NC(=O)NC(ON)O1; barrier 63.5 ± 0.8 kcal/mol, energy change -12.9 ± 0.8 kcal/mol


**CCC(C)C=C=CN**
1. CCC(C)/C=C\C=N; barrier 53.1 ± 0.6 kcal/mol, energy change -17.4 ± 0.6 kcal/mol
2. C#CCN.C/C=C/C; barrier 60.9 ± 0.6 kcal/mol, energy change 27.1 ± 0.6 kcal/mol
3. C#CCN.C=CCC; barrier 62.4 ± 0.6 kcal/mol, energy change 29.5 ± 0.6 kcal/mol


**C=C=C(N)CO.N/C=C(\Cl)CN**
1. C=C(C(=[NH2+])CO)/C(=C\N)CN.[Cl-]; barrier 28.3 ± 2.2 kcal/mol, energy change -30.8 ± 0.8 kcal/mol
2. C#CC(N)(CO)C(Cl)(CN)CN; barrier 49.8 ± 0.9 kcal/mol, energy change -12.6 ± 0.8 kcal/mol


**COC(N)OCCPS**
1. CO.N=COCCPS; barrier 56.8 ± 0.6 kcal/mol, energy change 12.6 ± 0.6 kcal/mol
2. COC=N.OCCPS; barrier 57.6 ± 0.6 kcal/mol, energy change 11.9 ± 0.6 kcal/mol
3. C=C.COC(N)OPS; barrier 74.1 ± 0.6 kcal/mol, energy change 10.0 ± 0.6 kcal/mol
4. COC(N)OCC=P.S; barrier 76.1 ± 0.6 kcal/mol, energy change 36.9 ± 0.6 kcal/mol
5. COCCPS.NC=O; barrier 79.7 ± 0.6 kcal/mol, energy change 0.7 ± 0.6 kcal/mol
6. C=PS.COC(N)OC; barrier 83.4 ± 0.6 kcal/mol, energy change 23.5 ± 0.6 kcal/mol


**CC(ON)C(=O)N=S**
1. CC1ONSNC1=O; barrier 24.3 ± 2.1 kcal/mol, energy change -29.0 ± 2.1 kcal/mol
2. CC(ON)[N+]([S-])=C=O; barrier 25.3 ± 2.1 kcal/mol, energy change -2.5 ± 2.1 kcal/mol
3. CC1ONSN=C1O; barrier 42.2 ± 2.1 kcal/mol, energy change -26.4 ± 2.1 kcal/mol
4. C[C@@H]1ON[C@@]1(O)N=S; barrier 49.5 ± 2.1 kcal/mol, energy change 12.1 ± 2.1 kcal/mol